Calculated reactions (gas phase, no zero-point energy; relative to separate molecules; products apart, ions in contact; closed-shell steps only; from a machine-learned potential)

CCON1CC[C:1](C)([OH:2])[O:3]C1 → CCON(CC[C:1](C)=[O:2])C[OH:3] (rearrangement): broken C1–O3, O2–H4; formed O3–H4; activation energy 47 ± 1 kcal/mol; ΔE = 8 ± 1 kcal/mol

CC[O:1][N:2]1CCC(C)(O)O[CH2:3]1 → CC1(O)CC[N:2]=[CH:3]O1.CC[OH:1] (loss of ethanol): broken O1–N2, C3–H4; formed O1–H4; activation energy 62 ± 1 kcal/mol; ΔE = -27 ± 1 kcal/mol

CCON1CO[C:2](C)([OH:3])[CH2:1]C1 → CCON1CO[C:2](C)=[CH:1]C1.[OH2:3] (loss of water): broken C1–H4, C2–O3; formed O3–H4; activation energy 67 ± 1 kcal/mol; ΔE = 18 ± 1 kcal/mol

CCON1CO[C:2](C)([OH:3])[CH2:1]C1 → CCON(CO[C:2](C)=[O:3])C[CH3:1] (rearrangement): broken C1–C2, O3–H4; formed C1–H4; activation energy 89 ± 1 kcal/mol; ΔE = -5 ± 1 kcal/mol

C[SiH](O)/N=C/C1=C[S:1]/[C:2]1=N\O → C[SiH](O)/N=C/C(C=[S:1])=[C:2]=NO (ring opening): broken S1–C2; activation energy 27 ± 1 kcal/mol; ΔE = 13 ± 1 kcal/mol

CC(N)(O)/C(=[CH:1]/S)[CH2:2][CH2:3]N=[NH:4] → C[C@](N)(O)C([C@H:1](S)[NH:4]N=[CH2:3])=[CH2:2] ([3,3] sigmatropic shift): broken C2–C3; formed C1–N4; activation energy 44 ± 1 kcal/mol; ΔE = 5 ± 1 kcal/mol

CC(N)(O)/C(=C/[SH:1])[CH2:2][CH2:3]N=N → CC(N)(O)C(C=[S:1])=[CH2:2].N=N[CH3:3] (fragmentation): broken S1–H4, C2–C3; formed C3–H4; activation energy 66 ± 1 kcal/mol; ΔE = 20 ± 1 kcal/mol

C[C:1](N)([OH:2])/[C:3](=C/S)CCN=N → C[C:1](N)=[O:2].N=NCC/[CH:3]=C\S (fragmentation): broken C1–C3, O2–H4; formed C3–H4; activation energy 70 ± 1 kcal/mol; ΔE = -1 ± 1 kcal/mol

N=NCC/[C:4]([C:2](N)([CH3:1])[OH:3])=[CH:5]\S → N=NCC[C:4]([CH3:1])([C:2](N)=[O:3])[CH2:5]S (rearrangement): broken C1–C2, O3–H6; formed C1–C4, C5–H6; activation energy 75 ± 1 kcal/mol; ΔE = -23 ± 1 kcal/mol

C[C:1](O)([NH2:2])/[C:3](=C/S)CCN=N → C[C:1](O)=[NH:2].N=NCC/[CH:3]=C\S (fragmentation): broken C1–C3, N2–H4; formed C3–H4; activation energy 76 ± 1 kcal/mol; ΔE = 10 ± 1 kcal/mol

CC(O)([NH2:1])/[C:2](CCN=N)=[CH:3]/S → C[C@@]1(O)[NH:1][C@H:3](S)[C@H:2]1CCN=N (rearrangement): broken N1–H4; formed N1–C3, C2–H4; activation energy 83 ± 1 kcal/mol; ΔE = 4 ± 1 kcal/mol

C[C:1](PBN)([OH:2])[Cl:3] → C[C:1](PBN)=[O:2].[ClH:3] (loss of hydrogen chloride): broken C1–Cl3, O2–H4; formed Cl3–H4; activation energy 29 ± 1 kcal/mol; ΔE = 8 ± 1 kcal/mol

C[C:1](O)([Cl:2])[PH:3]BN → C/[C:1](O)=[P:3]/BN.[ClH:2] (loss of hydrogen chloride): broken C1–Cl2, P3–H4; formed Cl2–H4; activation energy 34 ± 1 kcal/mol; ΔE = 13 ± 1 kcal/mol

C[C:1](Cl)([OH:2])[PH:3][BH:4]N → C[C:1](Cl)=[PH:3].N[BH:4][OH:2] (fragmentation): broken C1–O2, P3–B4; formed O2–B4; activation energy 35 ± 1 kcal/mol; ΔE = -8 ± 1 kcal/mol

C[C:1](O)([Cl:2])[PH:3]BN → C/[C:1](O)=[P:3]\BN.[ClH:2] (loss of hydrogen chloride): broken C1–Cl2, P3–H4; formed Cl2–H4; activation energy 41 ± 1 kcal/mol; ΔE = 15 ± 1 kcal/mol

C[C:1](Cl)([OH:2])[PH:3]BN → C/[C:1](Cl)=[P:3]/BN.[OH2:2] (loss of water): broken C1–O2, P3–H4; formed O2–H4; activation energy 56 ± 1 kcal/mol; ΔE = 17 ± 1 kcal/mol

C1CC([CH:2]2N=[CH:1]2)C1 → C1CC([CH2:2][N+]#[C-:1])C1 (rearrangement): broken C1–C2, C1–H3; formed C2–H3; activation energy 41 ± 1 kcal/mol; ΔE = -22 ± 1 kcal/mol

C1CC([CH:3]2[CH:1]=[N:2]2)C1 → C1CC([CH2:3][C:1]#[N:2])C1 (rearrangement): broken C1–H4, N2–C3; formed C3–H4; activation energy 42 ± 2 kcal/mol; ΔE = -45 ± 1 kcal/mol

C1C(C2[CH:1]=[N:2]2)[CH2:4][CH2:3]1 → C1[C@H]([C@H]2[CH2:1][NH:2]2)[CH:4]=[CH:3]1 (rearrangement): broken C3–H5, C4–H6; formed C1–H6, N2–H5; activation energy 51 ± 1 kcal/mol; ΔE = -3 ± 1 kcal/mol

C1CC([CH:2]2N=[CH:1]2)C1 → C1CC([CH-:2][N+]#[CH:1])C1 (ring opening): broken C1–C2; activation energy 53 ± 1 kcal/mol; ΔE = 10 ± 1 kcal/mol

C1=[N:1][CH:2]1[CH:3]1CC[CH2:4]1 → C1=[CH:2][NH:1]1.C1C[CH:4]=[CH:3]1 (fragmentation): broken C2–C3, C4–H5; formed N1–H5; activation energy 75 ± 1 kcal/mol; ΔE = 64 ± 1 kcal/mol

CC(C)NC/C(=N/[CH2:1]C)[CH2:2][OH:3] → CC(C)NCC(/N=[CH:1]/C)=[CH2:2].[OH2:3] (loss of water): broken C1–H4, C2–O3; formed O3–H4; activation energy 74 ± 1 kcal/mol; ΔE = 8 ± 1 kcal/mol

O=C(F)C[C:1]1=C[CH2:2][O:3][CH2:4]1 → O=C(F)C[CH:1](C=[CH2:2])[CH:4]=[O:3] (rearrangement): broken C2–O3, C4–H5; formed C1–H5; activation energy 67 ± 2 kcal/mol; ΔE = -2 ± 1 kcal/mol

FC(=[O:1])[CH2:2]C1=CCOC1 → F/C([OH:1])=[CH:2]/C1=CCOC1 ([1,3] hydrogen shift): broken C2–H3; formed O1–H3; activation energy 79 ± 1 kcal/mol; ΔE = 19 ± 1 kcal/mol

O=[C:1](F)[CH2:2]C1=C[CH2:3]OC1 → C1=[CH:3]OCC1=[CH2:2].O=[CH:1]F (fragmentation): broken C1–C2, C3–H4; formed C1–H4; activation energy 88 ± 1 kcal/mol; ΔE = 22 ± 1 kcal/mol

O=[C:1]([F:2])[CH2:3]C1=CCOC1 → C1=C([CH2:3][F:2])COC1.[O+]#[C-:1] (loss of carbon monoxide): broken C1–F2, C1–C3; formed F2–C3; activation energy 92 ± 1 kcal/mol; ΔE = 21 ± 1 kcal/mol

O=C(F)[CH2:1]C1=C[CH2:2][O:3]C1 → O=C(F)/[CH:1]=C(\C=[CH2:2])C[OH:3] (rearrangement): broken C1–H4, C2–O3; formed O3–H4; activation energy 101 ± 1 kcal/mol; ΔE = 7 ± 1 kcal/mol

C/N=C/C=[C:3]=[CH2:2].ClCCC[SH:1] → C/N=C/C=[CH:3]\[CH2:2][S:1]CCCCl (addition): broken S1–H4; formed S1–C2, H4–C3; activation energy 34 ± 2 kcal/mol; ΔE = -33 ± 1 kcal/mol

C=[C:2]=C/C=[N:3]/C.SCC[CH2:1]Cl → C=[C:2](/C=C\[NH:3]C)[CH:1](Cl)CCS (addition): broken C1–H4; formed C1–C2, H4–N3; activation energy 42 ± 1 kcal/mol; ΔE = -31 ± 1 kcal/mol

C=[C:2]=C/C=N/C.S[CH2:1]CCCl → C=[CH:2]/C=C/[N-]C.[SH+]=[CH:1]CCCl (hydrogen transfer between molecules): broken C1–H3; formed H3–C2; activation energy 46 ± 2 kcal/mol; ΔE = 34 ± 2 kcal/mol